Computed reactions and barriers (electronic energies, gas phase; reactants and products apart; closed-shell steps only; from a machine-learned potential)

reactant: C[C@H](C=O)[C@@](C)([NH2:1])[C:2]1=C[O:3]1
product: C[C@H](C=O)[C@@]1(C)[NH2+:1]/[C:2]1=C/[O-:3]
bonds: broken C2–O3; formed N1–C2
reaction energy: -23 ± 1 kcal/mol
barrier: 2 ± 1 kcal/mol

reactant: C[C@:3](N)(C1=[CH:4]O1)[C@@H:2](C=O)[CH3:1]
product: C/[C:3](N)=C1\O[CH2:4]1.O=C[CH:2]=[CH2:1]
bonds: broken C1–H5, C2–C3; formed C4–H5
reaction energy: -15 ± 1 kcal/mol
barrier: 44 ± 1 kcal/mol

reactant: C=[N:5]/N=C/C.O=[c:1]1[o:2][o:3]s[c:4]1=O
product: C=[N+:5](/N=C/C)[C:4]([O-])=S=[O:3].O=[C:1]=[O:2]
bonds: broken C1–C4, O2–O3; formed C4–N5
reaction energy: -70 ± 1 kcal/mol
barrier: -4 ± 2 kcal/mol

reactant: C=N/[N:5]=C/C.O=[c:1]1[o:2][o:3]s[c:4]1=O
product: C=N/[N+:5](=C/C)[C:4]([O-])=S=[O:3].O=[C:1]=[O:2]
bonds: broken C1–C4, O2–O3; formed C4–N5
reaction energy: -73 ± 1 kcal/mol
barrier: -1 ± 2 kcal/mol

reactant: C=N/[N:3]=C/[CH3:4].O=c1oos[c:1]1=[O:2]
product: C=N[N:3](C=[CH2:4])[C:1]1([OH:2])SOOC1=O
bonds: broken C4–H5; formed C1–N3, O2–H5
reaction energy: -3 ± 1 kcal/mol
barrier: 29 ± 1 kcal/mol

reactant: CC(N(C)[SiH3:3])[C:2](Cl)=[CH2:1]
product: C[C@H]1N(C)[SiH2:3][C@@:2]1(Cl)[CH3:1]
bonds: broken Si3–H4; formed C1–H4, C2–Si3
reaction energy: -9 ± 1 kcal/mol
barrier: 56 ± 1 kcal/mol

reactant: C[CH:2](C(Cl)=[CH2:1])[N:3](C)[SiH3:4]
product: C/[CH:2]=C(/Cl)[CH3:1].C[N:3]=[SiH2:4]
bonds: broken C2–N3, Si4–H5; formed C1–H5
reaction energy: 36 ± 1 kcal/mol
barrier: 60 ± 1 kcal/mol

reactant: CC(N(C)[SiH3])[C:2](=[CH2:1])[Cl:3]
product: CC(N(C)[SiH3])[C:2]#[CH:1].[ClH:3]
bonds: broken C1–H4, C2–Cl3; formed Cl3–H4
reaction energy: 32 ± 1 kcal/mol
barrier: 70 ± 1 kcal/mol

reactant: C=[C:1]([Cl:2])[CH:3](C)N(C)[SiH3]
product: C=[C:1]=[C:3](C)N(C)[SiH3].[ClH:2]
bonds: broken C1–Cl2, C3–H4; formed Cl2–H4
reaction energy: 26 ± 1 kcal/mol
barrier: 71 ± 1 kcal/mol

reactant: C=C(Cl)[CH:1]([CH3:2])[N:3](C)[SiH3]
product: C=C(Cl)[CH:1]=[CH2:2].C[NH:3][SiH3]
bonds: broken C1–N3, C2–H4; formed N3–H4
reaction energy: 17 ± 1 kcal/mol
barrier: 80 ± 1 kcal/mol

reactant: C/[CH:3]=[CH:4]/OC=O.CC12C(=[C:2]1Br)[CH2:1]2
product: C[C@]12C(=[CH:1]1)[C@:2]2(Br)[C@@H:4](OC=O)[CH2:3]C
bonds: broken C1–H5; formed C2–C4, H5–C3
reaction energy: -27 ± 1 kcal/mol
barrier: 22 ± 1 kcal/mol

reactant: C/C=C/O[CH:3]=[O:4].CC12C(=[C:2]1Br)[CH2:1]2
product: C/C=C/O[C@H:3]([C@@:2]1(Br)C2=[CH:1][C@]21C)[OH:4]
bonds: broken C1–H5; formed C2–C3, H5–O4
reaction energy: -2 ± 1 kcal/mol
barrier: 31 ± 1 kcal/mol

reactant: C(#[CH:1])[O:2][C:3]1(C#[CH:4])CN1
product: C(=[CH:1][CH:4]=C=[C:3]1CN1)=[O:2]
bonds: broken O2–C3; formed C1–C4
reaction energy: -35 ± 1 kcal/mol
barrier: 24 ± 1 kcal/mol

reactant: C#C[C:3]1([O:2]C#[CH:1])C[NH:4]1
product: C#C[C:3]1=[N:4]C1.C(=[CH2:1])=[O:2]
bonds: broken O2–C3, N4–H5; formed C1–H5
reaction energy: -13 ± 1 kcal/mol
barrier: 24 ± 1 kcal/mol

reactant: C#C[C:3]1([O:2]C#[CH:1])N[CH2:4]1
product: C#C[C:3]1=[CH:4]N1.C(=[CH2:1])=[O:2]
bonds: broken O2–C3, C4–H5; formed C1–H5
reaction energy: 18 ± 1 kcal/mol
barrier: 52 ± 1 kcal/mol

reactant: C#COC1([C:1]#[CH:2])C[NH:3]1
product: C#COC12C[N:3]1[C:1]2=[CH2:2]
bonds: broken N3–H4; formed C1–N3, C2–H4
reaction energy: 11 ± 1 kcal/mol
barrier: 88 ± 1 kcal/mol

reactant: C#CO[C:1]1(C#[CH:2])[CH2:3][NH:4]1
product: C#CO[C:1](=C=[CH2:2])[CH:3]=[NH:4]
bonds: broken C1–N4, C3–H5; formed C2–H5
reaction energy: -16 ± 1 kcal/mol
barrier: 91 ± 1 kcal/mol

reactant: CO[C:1](C)=C=[CH:2][CH2:3][OH:4]
product: CO[CH:1](C)C#[CH:2].[CH2:3]=[O:4]
bonds: broken C2–C3, O4–H5; formed C1–H5
reaction energy: 25 ± 1 kcal/mol
barrier: 50 ± 1 kcal/mol

reactant: COC(C)=[C:1]=[CH:2][CH2:3][OH:4]
product: CO/C(C)=[CH:1]/[CH2:2][CH:3]=[O:4]
bonds: broken C3–H5, O4–H6; formed C1–H6, C2–H5
reaction energy: -24 ± 1 kcal/mol
barrier: 51 ± 1 kcal/mol

reactant: C[C:3](=C=[CH:4]CO)[O:2][CH3:1]
product: C[C:3]#C[CH2:4]CO.[CH2:1]=[O:2]
bonds: broken C1–H5, O2–C3; formed C4–H5
reaction energy: 11 ± 1 kcal/mol
barrier: 52 ± 1 kcal/mol

reactant: COC(C)=C=[CH:1][CH2:2][OH:3]
product: COC(C)=C=[C:1]=[CH2:2].[OH2:3]
bonds: broken C1–H4, C2–O3; formed O3–H4
reaction energy: 16 ± 1 kcal/mol
barrier: 76 ± 1 kcal/mol

reactant: CC1=N[S:1]CC[CH2:2]1
product: CC1=[CH:2]CC[SH+:1][N-]1
bonds: broken C2–H3; formed S1–H3
reaction energy: 39 ± 1 kcal/mol
barrier: 47 ± 1 kcal/mol

reactant: CC1=N[S:1][CH2:2][CH2:3][CH2:4]1
product: CC(N=[S:1])=[CH2:4].[CH2:2]=[CH2:3]
bonds: broken S1–C2, C3–C4
reaction energy: 62 ± 2 kcal/mol
barrier: 67 ± 2 kcal/mol

reactant: C[C:1]1=N[S:2][CH2:3][CH2:4]C1
product: C[CH:1](C[CH:4]=[CH2:3])N=[S:2]
bonds: broken S2–C3, C4–H5; formed C1–H5
reaction energy: 41 ± 2 kcal/mol
barrier: 87 ± 1 kcal/mol

reactant: F/[CH:1]=C1/C[CH:2]=N1.NC1([CH:3]=[S:4])C=N1
product: N[C@@]1([C@@H:3]2[C@@H:2]3CC(=N3)[C@@H:1](F)[S:4]2)C=N1
bonds: formed C1–S4, C2–C3
reaction energy: -9 ± 1 kcal/mol
barrier: 17 ± 1 kcal/mol